Computed reactions, easiest found (electronic energies, gas phase; reactants and products apart; closed-shell steps only; from a machine-learned potential)

Start: C=CC[C@@](F)(Br)[C@@H](C)O
- C[C@@H]1C[C@@](F)(Br)[C@@H](C)O1: activation energy 57 ± 1 kcal/mol   ΔE -10 ± 1 kcal/mol
- Br.C=CCC(C)(F)C=O: activation energy 64 ± 1 kcal/mol   ΔE 12 ± 1 kcal/mol  (loss of hydrogen bromide)
- C=C/C=C(/Br)C(C)O.F: activation energy 66 ± 1 kcal/mol   ΔE 15 ± 1 kcal/mol  (loss of hydrogen fluoride)
- C=CC/C(Br)=C(/C)O.F: activation energy 68 ± 1 kcal/mol   ΔE 12 ± 1 kcal/mol  (loss of hydrogen fluoride)
- C[C@H]1OCCC[C@@]1(F)Br: activation energy 72 ± 1 kcal/mol   ΔE -13 ± 1 kcal/mol
- C=CCC(F)(Br)C=C.O: activation energy 75 ± 1 kcal/mol   ΔE 17 ± 1 kcal/mol  (loss of water)
Start: CSC(C)(Cl)N=N
- C[SH+][C-](C)Cl.N#N: activation energy 27 ± 1 kcal/mol   ΔE 7 ± 1 kcal/mol  (loss of nitrogen)
- C/C(=N\[NH-])[S+](C)Cl: activation energy 42 ± 1 kcal/mol   ΔE 23 ± 1 kcal/mol  ([1,2] shift of a group)
- C/C(Cl)=N\N.C=S: activation energy 46 ± 1 kcal/mol   ΔE 20 ± 1 kcal/mol
- CC(Cl)=[N+]=[N-].CS: activation energy 46 ± 1 kcal/mol   ΔE 23 ± 1 kcal/mol  (loss of methanethiol)
- CS/C(C)=N/NCl: activation energy 51 ± 2 kcal/mol   ΔE 14 ± 1 kcal/mol  ([1,3] shift of a group)
Start: O=C1C(O)CN1C=S
- O=C=C(O)C/N=C\S: activation energy 52 ± 1 kcal/mol   ΔE 30 ± 1 kcal/mol
- C=CO.O=C=NC=S: activation energy 58 ± 1 kcal/mol   ΔE 19 ± 1 kcal/mol  (retro-[2+2] cycloaddition)
- O=CCNC=S.[C-]#[O+]: activation energy 64 ± 1 kcal/mol   ΔE -1 ± 1 kcal/mol  (loss of carbon monoxide)
- O=CC(O)CN=C=S: activation energy 68 ± 1 kcal/mol   ΔE -1 ± 1 kcal/mol
- O=C=C(O)CNC=S: activation energy 83 ± 1 kcal/mol   ΔE 18 ± 1 kcal/mol
- CN(C=S)C(=O)C=O: activation energy 84 ± 1 kcal/mol   ΔE -3 ± 1 kcal/mol
Start: C=C=CC(N)S.Fc1cnc(Cl)[nH]1
- C=C1[C@@H]([C@H](N)S)[C@]2(F)C=N[C@@]1(Cl)N2: activation energy 27 ± 1 kcal/mol   ΔE -24 ± 1 kcal/mol  ([4+2] cycloaddition)
- C=C[C@@H]([C@H](N)S)[C@@H]1N=C(Cl)N=C1F: activation energy 41 ± 1 kcal/mol   ΔE -31 ± 1 kcal/mol  (addition)
- C=C[C@@H]([C@@H]1N=C(Cl)N=C1F)[C@@H](N)S: activation energy 42 ± 1 kcal/mol   ΔE -31 ± 1 kcal/mol  (addition)
- C#CCC(N)S.FC1=NC(Cl)=NC1: activation energy 50 ± 1 kcal/mol   ΔE 5 ± 1 kcal/mol